Partners for BrC1=CC1: lowest calculated barriers found (gas phase, no zero-point energy; reactants and products apart; from a machine-learned potential)

| partner | products | barrier (kJ/mol) | reaction energy (kJ/mol) |
|---|---|---|---|
| N,N-dimethylvinylamine | C[N+]1(C)[CH-]C[C@@]2(Br)C[C@H]21 | 67 ± 3 | -33 ± 3 |
| borane | B/C=C(\C)Br | 28 ± 2 | -315 ± 1 |
| hydrogen cyanide | C=NC1C=C1Br | 168 ± 2 | -25 ± 2 |
| hydrogen sulfide | SC1(Br)CC1 | 158 ± 8 | -196 ± 1 |
| methylamine | Br.CNC1=CC1 | 80 ± 2 | -35 ± 2 |
| cyclopentadiene | Br[C@@]12C[C@@H]1[C@@H]1C=C[C@H]2C1 | 35 ± 3 | -206 ± 3 |